Isomers by computed energy, kcal/mol (gas phase, electronic energies; best shapes found; from a machine-learned potential, ±0.7 kcal/mol)

| isomer | energy |
|---|---|
| O=C1CCC2CCC2=C1F | 0 |
| C/C=C1\CC\C1=C(\F)C=O | 20 |
| C/C=C1\CC\C1=C(/F)C=O | 20 |
| CCC1=CC/C1=C(/F)C=O | 23 |
| C=C(CC)C(=C)C(F)=C=O | 30 |
| CCC1=C(C(F)=C=O)CC1 | 35 |
| CCC12CCC1=C(F)C2=O | 45 |
| CC[C@@]12C[C@@H]1/C2=C(/F)C=O | 47 |
| C/C=C1\CC\C1=C(/F)[C]O | 67 |

| isomer | energy |
|---|---|
| CC1CN(C)CN=C1N | 0 |
| CC1CN(C)CNC1=N | 3 |
| CC1=C(N)NCN(C)C1 | 8 |
| CCCN(C)CN=C=N | 21 |
| C=N[C@@H](N)[C@H](C)/C=N/C | 23 |